Lowest calculated barriers found (electronic energies, gas phase; ±0.8 kcal/mol)

CC#C[C@@]1(N)OC[C@@H](CC)O1

| product | barrier (kcal/mol) | reaction energy (kcal/mol) |
|---|---|---|
| CC#CC(=N)OC(CC)CO | 45 | 0 |
| CC#CC(=N)OCC(O)CC | 51 | 1 |
| CC=C=C(N)OC(C=O)CC | 57 | 10 |